Computed barriers for different R in [R]C=CC#N with hydrogen fluoride (addition) (gas phase, no zero-point energy; relative to separate molecules; closed-shell steps only; lowest routes found; from a machine-learned potential)

R = methoxymethyl: COC/C=C/C#N.F → COCCC(F)C#N

| R | barrier (kcal/mol) | reaction energy (kcal/mol) |
|---|---|---|
| methylsulfonyl | 54.3 ± 0.7 | -10.6 ± 0.6 |
| formyl | 54.6 ± 0.5 | -6.1 ± 0.5 |
| H | 55.4 ± 0.3 | -10.2 ± 0.4 |
| fluoromethyl | 57.4 ± 0.5 | -8.7 ± 0.5 |
| allyl | 57.8 ± 0.6 | -6.9 ± 0.6 |
| methoxymethyl | 58.0 ± 0.6 | -8.6 ± 0.6 |
| tert-butyl | 58.0 ± 0.6 | -5.3 ± 0.6 |
| 4-methylphenyl | 59.2 ± 0.8 | -4.5 ± 0.8 |
| oxiranyl | 59.4 ± 0.6 | -6.6 ± 0.6 |